Calculated barriers for different R in [R]C1CO1 with silane (gas phase, electronic energies; relative to separate molecules; closed-shell steps only; lowest routes found)

R = aminomethyl: NCC1CO1.[SiH4] → NCCCO[SiH3]

barrier, eV
COC1CO1.[SiH4] → COCCO[SiH3]: 1.60 ± 0.02
[SiH4].c1coc(C2CO2)c1 → [SiH3]OCCc1ccco1: 1.78 ± 0.03
[SiH4].c1csc(C2CO2)c1 → [SiH3]OCCc1cccs1: 1.82 ± 0.03
SC1CO1.[SiH4] → [SiH3]OCCS: 1.84 ± 0.02
Clc1ccc(C2CO2)cc1.[SiH4] → [SiH3]OCCc1ccc(Cl)cc1: 2.05 ± 0.04
CC(=O)OC1CO1.[SiH4] → CC(=O)OCCO[SiH3]: 2.09 ± 0.02
C[Si](C)(C)C1CO1.[SiH4] → C[Si](C)(C)CCO[SiH3]: 2.12 ± 0.02
CC#CC1CO1.[SiH4] → CC#CCCO[SiH3]: 2.13 ± 0.03
OCCC1CO1.[SiH4] → OCCCCO[SiH3]: 2.19 ± 0.02
C=C(C)C1CO1.[SiH4] → C=C(C)CCO[SiH3]: 2.20 ± 0.02
C1CC(C2CO2)C1.[SiH4] → [SiH3]OCCC1CCC1: 2.24 ± 0.02
C=CCC1CO1.[SiH4] → C=CCCCO[SiH3]: 2.29 ± 0.02
CC1CO1.[SiH4] → CCCO[SiH3]: 2.29 ± 0.02
NCC1CO1.[SiH4] → NCCCO[SiH3]: 2.29 ± 0.02
ClCC1CO1.[SiH4] → [SiH3]OCCCCl: 2.36 ± 0.02
OCC1CO1.[SiH4] → OCCCO[SiH3]: 2.37 ± 0.02
FCC1CO1.[SiH4] → FCCCO[SiH3]: 2.42 ± 0.02
C1CO1.[SiH4] → CCO[SiH3]: 2.42 ± 0.01
O=CC1CO1.[SiH4] → O=CCCO[SiH3]: 2.44 ± 0.02
O=C(O)C1CO1.[SiH4] → O=C(O)CCO[SiH3]: 2.54 ± 0.02
FC(F)C1CO1.[SiH4] → FC(F)CCO[SiH3]: 2.57 ± 0.02
CS(=O)(=O)C1CO1.[SiH4] → CS(=O)(=O)CCO[SiH3]: 2.63 ± 0.02